Isomers, calculated energies in kcal/mol (gas phase, electronic energies; best shapes found; ±0.5 kcal/mol)

C/C=C(\F)C(O)=S  0.0
C[C@@H]1OC(=S)[C@H]1F  12.3
CC(O)C(F)=C=S  28.2
CC1OC(S)=C1F  36.1

O=CC(=S)O[SiH2]O  0.0
O=C1S[SiH2]OC1O  3.6
OC1O[SiH2]OC1=S  3.6
OC1=C(S)O[SiH2]O1  14.1
S[C@@]12O[SiH2]O[C@@H]1O2  24.4
O[SiH2]OC1OC1=S  24.9

CCNC(=O)OBr  0.0
CC/N=C(/O)OBr  21.7
CCOC(=N)OBr  22.6

CC(=O)/[O+]=C/C1CC1  0.0
CC1=[O+]C(C2CC2)O1  11.6
C1[O+]=C1OCC1CC1  46.4